Computed reactions and their energies (electronic energies, gas phase; relative to separate molecules; closed-shell steps only; ±4 kJ/mol)

{
  "reactant": "C=NPCCN.CC1=NNCC1",
  "reactions_kj_mol": [
    {
      "product": "C=NP(CCN)C1(C)CCNN1",
      "reaction_energy": -42,
      "type": "addition"
    },
    {
      "product": "CN(PCCN)C1(C)CCN=N1",
      "reaction_energy": -62,
      "type": "addition"
    }
  ]
}